Loss of isocyanic acid, calculated barrier and reaction energy (gas phase, no zero-point energy; products apart; closed-shell steps only)

barrier, reaction energy in kJ/mol
C[C@@]1(OC#N)C[C@@H]1O>>C=C1CC1O.N=C=O  178 ± 3  +25 ± 2
C[C@@]1(OC#N)C[C@@H]1O>>CC1=CC1O.N=C=O  188 ± 2  +43 ± 2
COCC(F)(CN)OC(N)=O>>COCC(O)(F)CN.N=C=O  225 ± 3  +55 ± 3
C[C@@H]1[C@H]2S[C@@]12OC#N>>CC1C2=C1S2.N=C=O  242 ± 2  +169 ± 2
C[C@@]12C=C(OC#N)[C@H](Cl)P1C2>>CC12C=C=C(Cl)P1C2.N=C=O  297 ± 3  +185 ± 9
NC(=O)C1CN1>>C1CN1.N=C=O  365 ± 2  +89 ± 2
C[C@@]1(C(N)=O)CC[C@@H]1Br>>C[C@H]1CC[C@@H]1Br.N=C=O  365 ± 3  +68 ± 3